Lowest calculated barriers found (gas phase, electronic energies; products apart, ions in contact)

Reactions of CO/C=C(\F)C(C)=O
1. COC1OC(C)=C1F; barrier 41.5 ± 0.6 kcal/mol, ΔE 26.2 ± 0.6 kcal/mol
2. C/C(O)=C(\F)C1CO1; barrier 72.1 ± 0.6 kcal/mol, ΔE 13.2 ± 0.6 kcal/mol
3. C=C(F)C(C)=O.C=O; barrier 77.7 ± 2.1 kcal/mol, ΔE 10.9 ± 0.6 kcal/mol
4. C=C=O.CO/C=C\F; barrier 90.3 ± 0.6 kcal/mol, ΔE 33.0 ± 0.6 kcal/mol


Reactions of C=C(C)/C([SiH3])=N/C(N)(N)Cl
1. C=C(C)/C([SiH3])=N/C(N)=[NH2+].[Cl-]; barrier 11.9 ± 0.7 kcal/mol, ΔE -10.6 ± 0.7 kcal/mol
2. CC(C)=C1N=C(N)N[SiH2]1.Cl; barrier 34.6 ± 0.7 kcal/mol, ΔE -40.9 ± 0.7 kcal/mol
3. C=C(C)/C([SiH3])=N/C(=N)Cl.N; barrier 49.6 ± 0.7 kcal/mol, ΔE 12.5 ± 0.7 kcal/mol
4. C=C(C)/C([SiH3])=N/C(=N)N.Cl; barrier 56.9 ± 0.7 kcal/mol, ΔE 5.0 ± 0.7 kcal/mol
5. C=C(C)C(=N)[SiH3].N=C(N)Cl; barrier 71.2 ± 0.8 kcal/mol, ΔE 7.0 ± 0.7 kcal/mol


Reactions of OCC1C=C(Cl)CC1
1. C=O.ClC1C=CCC1; barrier 52.2 ± 0.6 kcal/mol, ΔE 20.1 ± 0.6 kcal/mol
2. O[C@@H]1[C@H]2CC[C@H](Cl)[C@@H]12; barrier 73.4 ± 0.6 kcal/mol, ΔE 11.3 ± 0.6 kcal/mol
3. Cl[C@@]12CC[C@@H](CO1)C2; barrier 75.5 ± 2.1 kcal/mol, ΔE -5.0 ± 0.6 kcal/mol
4. Cl[C@@H]1CC[C@H]2CO[C@H]21; barrier 75.7 ± 0.6 kcal/mol, ΔE 6.5 ± 0.6 kcal/mol
5. C=O.ClC1=CCCC1; barrier 93.0 ± 0.6 kcal/mol, ΔE 20.8 ± 0.6 kcal/mol